Loss of water: 6 computed examples (electronic energies, gas phase; products apart; closed-shell steps only; ±0.6 kcal/mol)

reaction energy, barrier in kcal/mol
- C[C@@H]1O[C@@H](Cl)[C@](N)(O)O1 → C[C@H]1OC(=N)[C@H](Cl)O1.O: 11.9, 52.1
- C/C(O)=C(\Br)CC(C)C → C=C=C(Br)CC(C)C.O: 31.8, 84.2
- OC12NOC=C1CO2 → C1=C2COC2=NO1.O: 2.3, 51.8
- C/C(Cl)=N/OCCCO → C=CCO/N=C(/C)Cl.O: 14.8, 73.3
- CN1CN(O)NC1(C)F → CN1C=NNC1(C)F.O: -35.4, 40.7
- CN[SiH2][C@@H](C)[C@@H](O)NC → C/N=C\C(C)[SiH2]NC.O: 14.1, 54.0